Calculated relative energies of isomers, kJ/mol (gas phase, no zero-point energy; best shapes found; machine-learned potential, ±3 kJ/mol)

isomer,energy
CC1=NC(C(=O)F)C(=O)C1,0
CC1=N/C(=C(/O)F)C(=O)C1,21
CC1=NC(C(=O)F)C(O)=C1,24
CC1=CC(=O)[C@H]2N1[C@]2(O)F,126
C=C(C)/N=C(\C=O)C(=O)F,130
C/C(C=C=O)=N/C=C(\O)F,136
C=C1CC(=O)[C@H]2N1[C@]2(O)F,160
C=C1C[C@]2(O)[C@H](C(=O)F)N12,219